Computed reactions and their energies (gas phase, no zero-point energy; products apart; closed-shell steps only; ±0.5 kcal/mol)

{"reactant": "CC1=CC2(CSC1)SS2", "reactions_kcal_mol": [{"product": "CC1=CC(=S=S)CSC1", "reaction_energy": 1.2, "type": "ring opening"}, {"product": "CC1=CSCC(SS)=C1", "reaction_energy": -0.4}, {"product": "C=C(C)C=C1SS1.C=S", "reaction_energy": 53.7, "type": "retro-[4+2] cycloaddition"}, {"product": "CC1=CC(=S)SCSC1", "reaction_energy": 2.0}]}

{"reactant": "N=C(Br)C1BC(Cl)=CC1", "reactions_kcal_mol": [{"product": "[NH+]#CC1CC=C(Cl)[BH-]1Br", "reaction_energy": -1.4, "type": "[1,3] shift of a group"}, {"product": "Br.N=C=C1BC(Cl)=CC1", "reaction_energy": 15.2, "type": "loss of hydrogen bromide"}, {"product": "N/C(Br)=C1\\BC(Cl)=CC1", "reaction_energy": -7.3, "type": "[1,3] hydrogen shift"}, {"product": "Cl[C@@H]1B[C@@H]2C[C@H]1N=C2Br", "reaction_energy": 0.0}]}

{"reactant": "C[C@@]12CC=C[C@@H]1S2", "reactions_kcal_mol": [{"product": "CC1(S)C=CC=C1", "reaction_energy": 2.5}, {"product": "CC1=C(S)C=CC1", "reaction_energy": -1.8}, {"product": "C=C/C=C\\C(C)=S", "reaction_energy": 14.8}, {"product": "CC1=CC=CC1S", "reaction_energy": 0.2}, {"product": "C=C1CC=CC1S", "reaction_energy": 6.1}, {"product": "CC1C=CC=CS1", "reaction_energy": -2.5}, {"product": "C=C1CCC=CS1", "reaction_energy": 0.6}]}

{"reactant": "CCC1(Br)CCN1C", "reactions_kcal_mol": [{"product": "Br.CCC1=CCN1C", "reaction_energy": 30.5, "type": "loss of hydrogen bromide"}]}

{"reactant": "CC(Br)=C=NC#N", "reactions_kcal_mol": [{"product": "CC#CN=C=NBr", "reaction_energy": 33.2, "type": "[1,5] shift of a group"}, {"product": "C=C(Br)C#N.[C-]#[NH+]", "reaction_energy": 7.2}, {"product": "C=C(Br)/C=N\\C#N", "reaction_energy": -12.1, "type": "[1,3] hydrogen shift"}, {"product": "C#N.C=C(Br)C#N", "reaction_energy": -8.1, "type": "loss of hydrogen cyanide"}, {"product": "[C-]#[N+]C(C)(Br)C#N", "reaction_energy": -7.1, "type": "[2,3] sigmatropic shift"}, {"product": "N=C=NC1=C(Br)C1", "reaction_energy": 26.4}]}

{"reactant": "COC(=O)C1COCCN1", "reactions_kcal_mol": [{"product": "C=O.O=CC1COCCN1", "reaction_energy": 36.1, "type": "loss of formaldehyde"}, {"product": "COC(=O)C1CO[CH-]C[NH2+]1", "reaction_energy": 70.5, "type": "hydrogen shift"}, {"product": "C=CNC(CO)C(=O)OC", "reaction_energy": 5.2}, {"product": "C=NC(COC)C(=O)OC", "reaction_energy": 19.2}]}